Calculated barriers (gas phase, electronic energies; relative to separate molecules; from a machine-learned potential)

product, barrier (kJ/mol)

**C#C[C@H]1C[C@@H]1C.C=NCN=C=O**
CC1CC=C=CCN1CN=C=O	198 ± 9

---

**COCc1cccc([N+]#N)c1**
C=C1C=CC=C([N+]#N)C1.C=O	227 ± 3  (loss of formaldehyde)

---

**CC#C[C@](C)(O)[C@@](N)(Cl)CC**
CC#CC(C)(O)C(=N)CC.Cl	83 ± 3  (loss of hydrogen chloride)
C/C=C1/O[C@]1(C)[C@@](N)(Cl)CC	329 ± 3
CC#CC(C)(O)/C(N)=C/C.Cl	331 ± 3  (loss of hydrogen chloride)
CC[C@@]1(Cl)NC(C)=C[C@]1(C)O	337 ± 3
C#CC.CCC(N)(Cl)C(C)=O	369 ± 3
CC#CC(C)=O.CCC(N)Cl	376 ± 3

---

**C/N=C(\P)CN.C=C1N=CN=N1**
C/N=C(/CN)[PH2+]Cc1ncn[n-]1	19 ± 4  (addition)
C/N=C(/CN)Pn1ncnc1C	117 ± 9  (addition)
C/N=C(\[PH-])CN.C=C1N=[N+]=CN1	134 ± 9  (hydrogen transfer between molecules)
C=N[C@](P)(CN)[C@H]1N=NC(=C)N1	146 ± 4  (addition)
C/N=C(\P)CNC1(C)N=CN=N1	222 ± 4  (addition)

---

**C[Si]1(C)NC1Cl.O=C1CSNS1**
C[Si](C)(NCCl)OC1=CSNS1	78 ± 4
C[Si]1(C)N[C@H](Cl)[C@@]2(CSNS2)O1	99 ± 4
C[Si]1(C)[C@H](Cl)N1[C@]1(O)CSNS1	170 ± 4  (addition)

---

**N=C1CCOC1[SiH3]**
[SiH3]NC1=COCC1	184 ± 2  ([1,3] shift of a group)
N=C1CCO[SiH2]C1	260 ± 2
NC1=CCOC1[SiH3]	314 ± 2  ([1,3] hydrogen shift)
C=CC(=N)C(O)[SiH3]	325 ± 2
N/C(=C/[SiH3])CC=O	326 ± 9
CCOC([SiH3])C#N	399 ± 2
N#CCCOC[SiH3]	403 ± 2

---

**C=CC1=N[C@H]([SiH3])C[C@@H]1O**
CC=C=NC([SiH3])CC=O	225 ± 3
OC1CC=N/C1=C\C[SiH3]	292 ± 3  ([1,5] shift of a group)
C=CC1=N[SiH2]CCC1O	342 ± 9

---

**CC12SCN1C2=O**
CC1=[S+]CN=C1[O-]	11 ± 2  (ring opening)
CC1=NCS1.[C-]#[O+]	102 ± 2  (retro-[2+1] cycloaddition)